Isomers by computed energy, eV (gas phase, electronic energies; best shapes found; ±0.03 eV)

O=C(O)CCNC=S < NC(C=S)CC(=O)O < O=C(O)C/C=N/CS < O=C(O)C[C@H]1N[C@H]1S
0.00, 0.66, 0.77, 1.23

C=C1[C@H](O)CCN[C@H]1C < C=CC(C)NCCC=O < C=C[C@@H](O)C(=C)[C@H](C)N < C=N[C@@H](C)C(=C)[C@@H](C)O < C=CNCCC(O)C=C
0.00, 0.59, 0.74, 0.75, 0.79